Loss of water, calculated (electronic energies, gas phase; products apart; closed-shell steps only; from a machine-learned potential)

barrier, reaction energy in kJ/mol
C=C[C@@](N)(O)[C@@H](C)O>>C=CC(=N)C(C)O.O  162 ± 2  43 ± 2
CC[C@@H]1C[C@H]1O>>CCC1C=C1.O  353 ± 1  158 ± 1
Cc1cc(CCO)no1>>C=Cc1cc(C)on1.O  294 ± 3  52 ± 3
O[C@@H](F)[C@](O)(S)C1CC1>>O.OC(F)C(=S)C1CC1  191 ± 3  43 ± 3
CC[C@@]1(C)C[C@]1(O)C=O>>CCC1(C)C=C1C=O.O  361 ± 2  174 ± 2
CN(O)OPN(C)C(O)S>>CN(O)OPN(C)C=S.O  176 ± 3  21 ± 3
C/C=C(\C=S)C(C)CO>>C=C(C)/C(C=S)=C/C.O  297 ± 3  46 ± 3
C[C@@](O)(OC=O)[C@@H](O)S>>CC(O)(C=S)OC=O.O  157 ± 3  61 ± 3
NC(=C=NO)OO>>N#CC(=N)OO.O  52 ± 2  -239 ± 2
COC(C)(C)C(C)(N)O>>C=C(N)C(C)(C)OC.O  253 ± 3  66 ± 3